Loss of ethylene, calculated (electronic energies, gas phase; products apart; closed-shell steps only; ±0.03 eV)

(barrier, reaction energy; eV)
CCO[Si](C)(C#CO)CC → C=C.CCO[Si](C)=C=CO: 2.57, 2.03
CC[C@@](C)(N=C=O)[C@H](C)N → C/C(=N\C=O)C(C)N.C=C: 3.05, 1.82
C=CNCC(=O)CCO → C=C.N=CC(=O)CCO: 3.33, 0.95
CCS/C(=C/O)OC(C)CCl → C=C.CC(CCl)OC(=S)CO: 2.14, 0.69
C=C=C1OC(=O)C(=O)C1CC → C=C.C=CC1=CC(=O)C(=O)O1: 2.26, 0.19
CCC(C)(F)C(N)=S → C/C(F)=C(/N)S.C=C: 2.83, 2.09